Ring closure (ring of 5): 5 computed examples (electronic energies, gas phase)

(reaction energy; kJ/mol)
CC(=C=O)C(C=N)OCN → CC1=C([O-])[NH+]=CC1OCN: +15 ± 3
C=N/C(CO)=N\N → OCC1=NC[NH2+][N-]1: +33 ± 2
C=CP(F)C=O → FP1=CCOC=1: +134 ± 2
C=C(C)N=C=C=COC → CO/C=C1/[C]N=C(C)C1: +77 ± 9
C=CN(C)/C(Br)=C/C → CC1CC=[N+](C)[C-]1Br: +52 ± 2